Computed reactions and their energies (electronic energies, gas phase; relative to separate molecules; products apart, ions in contact; closed-shell steps only; from a machine-learned potential, ±3 kJ/mol)

O=[C:2]1CCCCC(=[CH2:1])[S:3]1>>O=[C:2]1CCCCC(=[S:3])[CH2:1]1
broken C2–S3; formed C1–C2
reaction energy 1 kJ/mol

O=[C:3]1[CH2:2]CCCC(=[CH2:1])[S:4]1>>O=[C:3]=[CH:2]CCCC([CH3:1])=[S:4]
broken C2–H5, C3–S4; formed C1–H5
reaction energy 92 kJ/mol

C=C1CCC[CH2:1][C:2](=O)[S:3]1>>C=C(CCC[CH:1]=[C:2]=O)[SH:3]
broken C1–H4, C2–S3; formed S3–H4
reaction energy 114 kJ/mol

C=C1C[CH2:1][CH2:2][CH2:3]C(=[O:4])S1>>C=C(C[CH:1]=[CH2:2])SC(=[CH2:3])[OH:4]
broken C1–H5, C2–C3; formed O4–H5
reaction energy 150 kJ/mol

C=[C:1]1[CH2:2]CCCC(=[O:3])[S:4]1>>C=[C:1]=[CH:2]CCCC([OH:3])=[S:4]
broken C1–S4, C2–H5; formed O3–H5
reaction energy 129 kJ/mol

C=[C:1]1[CH2:2]CCCC(=O)[S:3]1>>C=[C:1]=[CH:2]CCCC(=O)[SH:3]
broken C1–S3, C2–H4; formed S3–H4
reaction energy 119 kJ/mol

---

CO[C@@H]1CO[C@:1]1([CH3:2])[Br:3]>>COC1CO[C:1]1=[CH2:2].[BrH:3]
broken C1–Br3, C2–H4; formed Br3–H4
reaction energy 101 kJ/mol

CO[C@@H:1]1[CH2:2][O:3][C@:4]1(C)Br>>CO[CH:1]=[CH2:2].C[C:4](Br)=[O:3]
broken C1–C4, C2–O3
reaction energy -15 kJ/mol

CO[C@@H:1]1[CH2:2][O:3][C@:4]1(C)Br>>CO/[CH:1]=[C:4](/C)Br.[CH2:2]=[O:3]
broken C1–C2, O3–C4
reaction energy 68 kJ/mol

CO[C@H:1]1C[O:2][C@@:3]1(C)[Br:4]>>CO[C:1]1=[C:3](C)[OH+:2]C1.[Br-:4]
broken C1–H5, C3–Br4; formed O2–H5
reaction energy 261 kJ/mol

---

C[B-]1(O)S[NH+]1[CH3:1].C[N:2]=[C:3]=CON>>C[B-]1(O)S[NH+]1[CH2:1]/[C:3](=C/ON)[NH:2]C
broken C1–H4; formed C1–C3, H4–N2
reaction energy -156 kJ/mol